Calculated reaction path (gas phase, no zero-point energy; ±0.6 kcal/mol)

C=C=C(C)[SiH]1CN1 → C=C/C(C)=[SiH]\C=N

16
reactant, positions in Å
C 2.18 -1.27 -0.35
C 0.99 -0.98 0.09
C -0.22 -0.66 0.49
C -0.86 -1.27 1.72
Si -1.13 0.59 -0.54
C -0.46 2.27 -0.72
N -0.39 1.31 -1.90
H 3.05 -0.71 -0.02
H 2.34 -2.08 -1.05
H -0.22 -2.04 2.15
H -1.03 -0.50 2.48
H -1.82 -1.71 1.47
H -2.56 0.26 -0.63
H 0.48 2.48 -0.22
H -1.05 3.16 -0.91
H 0.55 1.09 -2.19

16
transition state, 70.7 kcal/mol above the reactant
C 2.13 -0.39 -0.01
C 0.88 -0.05 0.30
C -0.38 -0.45 0.62
C -0.64 -1.58 1.59
Si -1.57 0.76 -0.03
C -0.37 1.89 -1.03
N -0.45 1.55 -2.31
H 2.94 0.32 0.01
H 2.36 -1.39 -0.38
H 0.29 -1.98 1.98
H -1.26 -1.26 2.43
H -1.18 -2.38 1.08
H -2.67 0.16 -0.83
H 0.51 1.22 -0.31
H -0.28 2.95 -0.82
H -0.45 0.53 -2.42

16
product, 5.1 kcal/mol relative to the reactant
C 2.08 -0.22 1.56
C 1.21 0.22 0.64
C -0.05 -0.43 0.32
C -0.41 -1.70 1.05
Si -1.10 0.24 -0.88
C -0.73 1.76 -1.88
N -1.49 2.23 -2.81
H 3.00 0.32 1.75
H 1.91 -1.12 2.14
H 0.34 -2.47 0.88
H -0.47 -1.52 2.13
H -1.38 -2.09 0.73
H -2.38 -0.39 -1.24
H 1.45 1.12 0.10
H 0.19 2.31 -1.70
H -2.33 1.65 -2.92

Changing bonds at start, saddle and product (Å; atoms numbered as listed): Si5–N7 1.71, 2.66, 2.79; C6–H14 1.09, 1.32, 3.02; C2–H14 3.51, 1.45, 1.08


O=C(NC(F)F)NC(F)(F)F → O/C(=N/C(F)(F)F)NC(F)F ([1,3] hydrogen shift)

14
reactant, positions in Å
N -0.09 0.63 0.51
C -0.71 0.13 -0.60
O -1.78 0.51 -1.01
N 0.00 -0.86 -1.28
C -0.68 1.70 1.22
F -0.47 1.52 2.54
F -0.08 2.87 0.91
C 0.96 -1.71 -0.71
F 0.52 -2.38 0.35
F 1.34 -2.60 -1.62
F 2.04 -1.03 -0.30
H 0.88 0.45 0.68
H -0.53 -1.27 -2.03
H -1.74 1.77 1.00

14
transition state, 42.8 kcal/mol above the reactant
N 0.00 0.69 0.55
C -0.54 0.01 -0.47
O -1.67 0.27 -1.00
N -0.05 -1.04 -1.12
C -0.63 1.84 1.08
F -0.52 1.82 2.42
F -0.01 2.96 0.66
C 0.99 -1.88 -0.73
F 0.60 -2.82 0.14
F 1.51 -2.50 -1.77
F 1.97 -1.19 -0.12
H 0.94 0.48 0.84
H -1.25 -0.79 -1.62
H -1.68 1.88 0.78

14
product, 10.3 kcal/mol relative to the reactant
N -0.13 0.41 0.60
C -0.48 -0.12 -0.60
O -1.59 0.44 -1.10
N 0.10 -1.04 -1.27
C -0.76 1.54 1.17
F -0.59 1.48 2.50
F -0.19 2.69 0.75
C 1.22 -1.68 -0.74
F 0.94 -2.40 0.36
F 1.75 -2.50 -1.63
F 2.20 -0.82 -0.36
H 0.78 0.18 0.96
H -1.77 -0.03 -1.92
H -1.82 1.57 0.92

Bond lengths, start to saddle to product (Å; atoms in order): N4–H13 1.01, 1.32, 2.22; O3–H13 2.40, 1.31, 0.96